Easiest reactions found, calculated (gas phase, no zero-point energy; reactants and products apart; closed-shell steps only)

C#COC.N#CC1(F)NO1
- CO/C(F)=C/NC(=O)C#N: Ea = 5.7 ± 0.7 kcal/mol, reaction energy -112.8 ± 0.7 kcal/mol

* * *

CCC(=O)C(C)(C#N)NC
- CCC(=O)/C(C)=N\C.[C-]#[NH+]: Ea = 46.9 ± 0.7 kcal/mol, reaction energy +38.5 ± 0.7 kcal/mol
- C=N.CC/C(O)=C(/C)C#N: Ea = 57.1 ± 0.7 kcal/mol, reaction energy +21.1 ± 0.7 kcal/mol
- C=N.CCC(=O)C(C)=C=N: Ea = 61.9 ± 0.7 kcal/mol, reaction energy +34.9 ± 0.7 kcal/mol
- CNC1(C)C(=N)CCC1=O: Ea = 96.4 ± 0.7 kcal/mol, reaction energy -2.7 ± 0.7 kcal/mol

* * *

FC1=CNNC1.OC(=S)C(O)Br
- O[C@H](Br)[C@@H](O)S[C@@]1(F)C=NNC1: Ea = 24.8 ± 0.9 kcal/mol, reaction energy -26.0 ± 0.9 kcal/mol  (addition)
- O=C(SC1(F)CNNC1)C(O)Br: Ea = 32.9 ± 0.8 kcal/mol, reaction energy -29.4 ± 0.9 kcal/mol  (addition)

* * *

CO[C@@](C)(S)[C@@](C)(F)CN
- CC(=S)C(C)(F)CN.CO: Ea = 37.5 ± 0.7 kcal/mol, reaction energy +12.1 ± 0.7 kcal/mol  (loss of methanol)
- C=C(OC)C(C)(F)CN.S: Ea = 54.9 ± 0.8 kcal/mol, reaction energy +14.8 ± 0.7 kcal/mol  (loss of hydrogen sulfide)
- COC(C)(S)/C(C)=C/N.F: Ea = 59.2 ± 0.7 kcal/mol, reaction energy +10.4 ± 0.7 kcal/mol  (loss of hydrogen fluoride)
- C[C@@]1(CN)CO[C@@]1(C)S.F: Ea = 77.0 ± 0.8 kcal/mol, reaction energy +12.5 ± 0.7 kcal/mol  (loss of hydrogen fluoride)
- C.COC(=S)C(C)(F)CN: Ea = 85.9 ± 2.1 kcal/mol, reaction energy +3.8 ± 0.7 kcal/mol  (loss of methane)

* * *

CC1(CO)CCCN1
- C=C(CO)CCCN: Ea = 68.7 ± 0.6 kcal/mol, reaction energy +17.3 ± 0.6 kcal/mol
- CC(C=O)CCCN: Ea = 68.9 ± 0.6 kcal/mol, reaction energy +5.2 ± 0.6 kcal/mol
- CC1(CO)C[CH-]C[NH2+]1: Ea = 77.7 ± 0.6 kcal/mol, reaction energy +70.9 ± 0.6 kcal/mol  (hydrogen shift)
- CC1(CO)[CH-]CC[NH2+]1: Ea = 79.0 ± 0.6 kcal/mol, reaction energy +70.9 ± 0.6 kcal/mol  (hydrogen shift)
- C=O.CC1CCCN1: Ea = 92.9 ± 0.6 kcal/mol, reaction energy +24.2 ± 0.6 kcal/mol  (loss of formaldehyde)
- C=NC(C)(CC)CO: Ea = 108.2 ± 0.6 kcal/mol, reaction energy +14.3 ± 0.6 kcal/mol

* * *

N[C@@H]1S[C@H]1P
- [NH2+]=CC(P)[S-]: Ea = 27.6 ± 0.3 kcal/mol, reaction energy +14.3 ± 0.3 kcal/mol  (ring opening)
- NC(P)C=S: Ea = 31.4 ± 0.3 kcal/mol, reaction energy +5.0 ± 0.3 kcal/mol
- N[C@H]1P[C@@H]1S: Ea = 47.6 ± 0.4 kcal/mol, reaction energy +3.3 ± 0.3 kcal/mol
- NC(S)C=P: Ea = 48.5 ± 0.3 kcal/mol, reaction energy +5.2 ± 0.3 kcal/mol
- NCC1PS1: Ea = 54.3 ± 0.4 kcal/mol, reaction energy -14.3 ± 0.3 kcal/mol
- N=CC(P)S: Ea = 57.7 ± 0.3 kcal/mol, reaction energy +2.5 ± 0.3 kcal/mol
- N/C(S)=C/P: Ea = 58.9 ± 2.0 kcal/mol, reaction energy -1.6 ± 0.3 kcal/mol

* * *

OC1C=C1CBr
- Br.C=C=CC=O: Ea = 29.9 ± 0.4 kcal/mol, reaction energy -9.4 ± 0.5 kcal/mol  (loss of hydrogen bromide)
- O=C/C=C/CBr: Ea = 31.0 ± 0.4 kcal/mol, reaction energy -40.1 ± 0.4 kcal/mol
- C=C(C=O)CBr: Ea = 36.6 ± 0.5 kcal/mol, reaction energy -40.5 ± 0.4 kcal/mol
- OC1(CBr)C=C1: Ea = 55.8 ± 0.5 kcal/mol, reaction energy -1.5 ± 0.4 kcal/mol  ([1,3] shift of a group)
- BrC=C1C=C1.O: Ea = 64.5 ± 0.4 kcal/mol, reaction energy +21.5 ± 0.4 kcal/mol  (loss of water)

* * *

C=C(F)OC(C)(C)CN
- CC(=O)F.CC(C)=CN: Ea = 34.6 ± 0.6 kcal/mol, reaction energy -12.3 ± 0.6 kcal/mol
- CC1(C)CNC(C)(F)O1: Ea = 49.1 ± 0.7 kcal/mol, reaction energy -29.7 ± 0.6 kcal/mol
- C=C(C)CN.C=C(O)F: Ea = 50.6 ± 0.7 kcal/mol, reaction energy +17.5 ± 0.6 kcal/mol
- C#CF.CC(C)(O)CN: Ea = 87.2 ± 0.7 kcal/mol, reaction energy +49.6 ± 0.6 kcal/mol
- CC(C)(CN)O/C=C\F: Ea = 153.8 ± 0.6 kcal/mol, reaction energy +8.4 ± 0.6 kcal/mol